Calculated reaction path (gas phase, no zero-point energy; machine-learned potential, ±0.6 kcal/mol)

CC1(C)COC(C)(Cl)O1 → C=C1OCC(C)(C)O1.Cl (loss of hydrogen chloride)

20
reactant, positions in Å
C -1.69 1.03 0.54
C -0.77 0.21 -0.35
C -1.11 0.37 -1.82
C -0.68 -1.26 0.08
O 0.51 -1.30 0.87
C 1.35 -0.37 0.30
C 2.46 0.04 1.24
Cl 2.11 -1.16 -1.23
O 0.58 0.69 -0.11
H -1.43 0.86 1.59
H -1.57 2.09 0.32
H -2.73 0.74 0.38
H -2.11 -0.03 -2.02
H -0.39 -0.15 -2.44
H -1.11 1.43 -2.09
H -0.58 -1.92 -0.78
H -1.51 -1.57 0.71
H 3.43 -0.21 0.84
H 2.40 1.12 1.38
H 2.31 -0.46 2.19

20
transition state, 22.2 kcal/mol above the reactant
C -1.89 1.05 0.57
C -0.84 0.28 -0.22
C -0.97 0.44 -1.71
C -0.71 -1.18 0.23
O 0.40 -1.15 1.15
C 1.11 -0.08 0.88
C 2.48 -0.02 1.09
Cl 2.42 -1.39 -1.54
O 0.47 0.81 0.17
H -1.75 0.90 1.64
H -1.81 2.11 0.35
H -2.88 0.71 0.29
H -1.89 -0.03 -2.05
H -0.12 -0.04 -2.20
H -0.99 1.49 -1.98
H -0.42 -1.83 -0.59
H -1.58 -1.55 0.76
H 2.63 -0.63 -0.08
H 2.93 0.95 1.02
H 2.87 -0.71 1.83

20
product, 13.3 kcal/mol relative to the reactant
C -1.79 1.04 0.64
C -0.81 0.28 -0.25
C -1.09 0.47 -1.72
C -0.67 -1.18 0.16
O 0.35 -1.13 1.17
C 1.12 -0.06 0.90
C 2.34 0.13 1.40
Cl 2.62 -1.56 -1.70
O 0.52 0.77 0.02
H -1.56 0.86 1.69
H -1.71 2.11 0.44
H -2.81 0.71 0.44
H -2.05 0.04 -1.98
H -0.31 -0.01 -2.31
H -1.11 1.53 -1.96
H -0.33 -1.79 -0.67
H -1.57 -1.59 0.61
H 2.69 -0.93 -0.57
H 2.87 1.05 1.20
H 2.75 -0.60 2.08

Bond lengths, start to saddle to product (Å; atoms in order): C6–Cl8 1.87, 3.05, 3.36; C7–H18 1.08, 1.33, 2.27; Cl8–H18 2.63, 1.66, 1.30


OC([SiH3])NCC#CCl → NCC#CCl.O=C[SiH3]

16
reactant, positions in Å
O 1.86 -0.60 0.59
C 0.82 0.15 -0.04
Si 1.54 1.16 -1.48
N -0.21 -0.76 -0.51
C -1.01 -1.34 0.57
C -1.84 -0.36 1.30
C -2.51 0.47 1.86
Cl -3.43 1.58 2.63
H 2.13 -1.27 -0.05
H 0.46 0.81 0.76
H 0.46 1.77 -2.27
H 2.31 0.23 -2.33
H 2.43 2.20 -0.94
H -0.82 -0.30 -1.17
H -1.65 -2.11 0.15
H -0.32 -1.82 1.27

16
transition state, 41.0 kcal/mol above the reactant
O 2.23 -0.73 0.30
C 1.15 0.11 0.21
Si 1.48 1.47 -1.08
N 0.14 -0.96 -0.29
C -0.88 -1.39 0.67
C -1.92 -0.38 0.86
C -2.77 0.46 1.02
Cl -3.92 1.60 1.25
H 1.18 -1.52 -0.22
H 0.74 0.48 1.16
H 0.34 2.39 -1.27
H 1.75 0.77 -2.36
H 2.66 2.23 -0.64
H -0.24 -0.81 -1.22
H -1.33 -2.32 0.32
H -0.36 -1.59 1.61

16
product, 11.2 kcal/mol relative to the reactant
O 1.86 -0.16 1.25
C 1.34 0.84 0.80
Si 1.54 1.38 -1.02
N -0.31 -1.06 -0.99
C -0.78 -1.58 0.30
C -1.59 -0.57 0.98
C -2.24 0.28 1.52
Cl -3.13 1.44 2.27
H 0.29 -1.74 -1.43
H 0.75 1.48 1.49
H 0.26 1.84 -1.58
H 2.17 0.32 -1.81
H 2.45 2.56 -0.98
H -1.09 -0.89 -1.60
H -1.37 -2.50 0.20
H 0.09 -1.81 0.91

Changing bonds at start, saddle and product (Å; atoms numbered as listed): O1–H9 0.96, 1.41, 3.49; C2–N4 1.45, 1.55, 3.09; N4–H9 2.44, 1.18, 1.01